Addition, calculated (electronic energies, gas phase; relative to separate molecules; closed-shell steps only; from a machine-learned potential)

barrier, reaction energy in kJ/mol
CP(C)C=C=O.c1ccoc1>>CP(C)CC(=O)c1ccoc1  231 ± 3  -115 ± 3
C=C=O.O=CO>>C=C(O)OC=O  50 ± 1  -29 ± 1
C=CO.O=C=COC(F)(F)F>>O=CC/C(O)=C/OC(F)(F)F  4 ± 3  -168 ± 3
CN(C)/C=C/C(F)F.O=CO>>CN(C)CC(OC=O)C(F)F  206 ± 3  -26 ± 3
CP(C)C.O=C=CC1CCC1>>CP(C)CC(=O)CC1CCC1  257 ± 3  -116 ± 3
CC(C)(C)C=C=O.c1cc[nH]c1>>CC(C)(C)CC(=O)C1C=CN=C1  173 ± 4  -42 ± 4
BCC(=O)CF.ClC1=NCC1Cl>>BCC(O)(CF)N1CC(Cl)=C1Cl  150 ± 4  -5 ± 4
F.O=C=CC1CO1>>O/C(F)=C\C1CO1  172 ± 2  -56 ± 2
NCC=C=O.S>>NCCC(=O)S  140 ± 2  -135 ± 2
CC(=O)O.CN(C)/C=C/C1CCC1>>CC(=O)OC(CC1CCC1)N(C)C  52 ± 4  -62 ± 4